Easiest computed reactions found for O=CCC(=O)F, by partner (gas phase, no zero-point energy; reactants and products apart; ±3 kJ/mol)

barrier and reaction energy in kJ/mol
methylborane → CBF.O=CCC=O   64   -153
hydrazine → F.NNC(=O)CC=O   41   -65
vinyl alcohol → O=CCC(O)CC(=O)F   55   -119
phenol → O=CC[C@@](O)(F)[C@H]1C=CC=CC1=O   132   +42
methyl vinyl ether → COC(C)O/C=C/C(=O)F   105   -84
ethanol → CCOC(=O)CC=O.F   109   -47
acetic acid → CC(=O)OC(O)(F)CC=O   45   -21
pyridine → O=C(F)C[C@@H]1O[C@@H]2C=C[C@H]1N=C2   154   +55
methylenetrimethylphosphorane → CP1(C)(C)CC(F)(CC=O)O1   -30   -124
isoprene → CC1=CCC(F)(CC=O)OC1   143   -78